Calculated relative energies of isomers, kJ/mol (gas phase, electronic energies; best shapes found; from a machine-learned potential, ±1.5 kJ/mol)

C=C(N)C#CCC < CC(=N)C=C1CC1 < C=CC=C=C(C)N < CC(N)=C=C1CC1
0, 4, 5, 84

COCCCC(=O)OC < COC1(OC)CCCO1 < C=CCC(O)(OC)OC ≈ COC(CCC=O)OC < COC(=CCCO)OC
0, 41, 77, 77, 122